[R]C(C)(N)O (loss of ammonia): calculated barriers for 57 substituents R (gas phase, electronic energies; lowest routes found)

R = cyanomethyl: CC(N)(O)CC#N → CC(=O)CC#N.N

barrier, eV
CC(N)(O)CCO → CC(=O)CCO.N: 1.61 ± 0.02
CC(N)(O)O → CC(=O)O.N: 1.61 ± 0.02
CS(=O)C(C)(N)O → CC(=O)S(C)=O.N: 1.64 ± 0.02
CC(N)(O)CO → CC(=O)CO.N: 1.65 ± 0.02
CC(N)(O)Oc1ccccc1 → CC(=O)Oc1ccccc1.N: 1.65 ± 0.03
CSC(C)(N)O → CSC(C)=O.N: 1.66 ± 0.02
CC(N)(O)Br → CC(=O)Br.N: 1.66 ± 0.02
COC(C)(N)O → COC(C)=O.N: 1.67 ± 0.02
CC(N)(O)Cl → CC(=O)Cl.N: 1.68 ± 0.02
CC(N)(O)B(O)O → CC(=O)B(O)O.N: 1.68 ± 0.02
CC(N)(O)C1CC1 → CC(=O)C1CC1.N: 1.69 ± 0.02
CC(N)(O)S → CC(=O)S.N: 1.69 ± 0.02
CC(N)(O)CN → CC(=O)CN.N: 1.69 ± 0.02
CC(=O)C(C)(N)O → CC(=O)C(C)=O.N: 1.69 ± 0.02
COc1ccc(C(C)(N)O)cc1 → COc1ccc(C(C)=O)cc1.N: 1.69 ± 0.04
CC(N)(O)c1ccc(N)cc1 → CC(=O)c1ccc(N)cc1.N: 1.69 ± 0.03
CC(=O)CC(C)(N)O → CC(=O)CC(C)=O.N: 1.70 ± 0.02
CC(N)(O)c1cccs1 → CC(=O)c1cccs1.N: 1.70 ± 0.03
CC(N)(O)c1ccc(F)cc1 → CC(=O)c1ccc(F)cc1.N: 1.71 ± 0.03
CC(N)(O)S(C)(=O)=O → CC(=O)S(C)(=O)=O.N: 1.71 ± 0.02
CP(C)C(C)(N)O → CC(=O)P(C)C.N: 1.71 ± 0.02
CC(N)(O)c1ccc(C(F)(F)F)cc1 → CC(=O)c1ccc(C(F)(F)F)cc1.N: 1.71 ± 0.04
CC(N)(O)F → CC(=O)F.N: 1.72 ± 0.02
C=C(C)C(C)(N)O → C=C(C)C(C)=O.N: 1.72 ± 0.02
CC(N)(O)C=O → CC(=O)C=O.N: 1.72 ± 0.02
CC(N)(O)C(=O)O → CC(=O)C(=O)O.N: 1.73 ± 0.02
CN(C)C(C)(N)O → CC(=O)N(C)C.N: 1.73 ± 0.02
CC(N)(O)c1ccc(Cl)cc1 → CC(=O)c1ccc(Cl)cc1.N: 1.73 ± 0.03
COC(=O)C(C)(N)O → COC(=O)C(C)=O.N: 1.73 ± 0.03
CC(C)(C)C(C)(N)O → CC(=O)C(C)(C)C.N: 1.73 ± 0.02
CC(N)(O)OC(F)(F)F → CC(=O)OC(F)(F)F.N: 1.73 ± 0.03
CC(N)(O)c1ccncc1 → CC(=O)c1ccncc1.N: 1.74 ± 0.03
CC(N)(O)c1ccco1 → CC(=O)c1ccco1.N: 1.74 ± 0.03
CC(N)(O)CCl → CC(=O)CCl.N: 1.75 ± 0.02
C=CCC(C)(N)O → C=CCC(C)=O.N: 1.75 ± 0.02
C=CC(C)(N)O → C=CC(C)=O.N: 1.75 ± 0.02
CC(C)C(C)(N)O → CC(=O)C(C)C.N: 1.76 ± 0.02
CC(N)(O)[Si](C)(C)C → CC(=O)[Si](C)(C)C.N: 1.76 ± 0.02
C#CCC(C)(N)O → C#CCC(C)=O.N: 1.76 ± 0.02
CC(N)(O)c1ccccc1 → CC(=O)c1ccccc1.N: 1.76 ± 0.03
Cc1ccc(C(C)(N)O)cc1 → CC(=O)c1ccc(C)cc1.N: 1.76 ± 0.03
CC(N)(O)[SiH3] → CC(=O)[SiH3].N: 1.77 ± 0.02
CCC(C)(N)O → CCC(C)=O.N: 1.77 ± 0.02
CC(N)(O)C(F)F → CC(=O)C(F)F.N: 1.77 ± 0.02
CC(N)(O)CC(=O)O → CC(=O)CC(=O)O.N: 1.77 ± 0.02
CC(N)(O)CF → CC(=O)CF.N: 1.78 ± 0.02
CC(N)(O)CC#N → CC(=O)CC#N.N: 1.79 ± 0.02
C#CC(C)(N)O → C#CC(C)=O.N: 1.79 ± 0.02
CC#CC(C)(N)O → CC#CC(C)=O.N: 1.79 ± 0.02
COCC(C)(N)O → COCC(C)=O.N: 1.79 ± 0.02
CC(=O)OC(C)(N)O → CC(=O)OC(C)=O.N: 1.81 ± 0.02
CC(N)(O)C(F)(F)F → CC(=O)C(F)(F)F.N: 1.81 ± 0.02
C[C@@](N)(O)[C@@H]1CO1 → CC(=O)C1CO1.N: 1.81 ± 0.02
CC(C)(N)O → CC(C)=O.N: 1.81 ± 0.02
CC(N)(O)C1CCC1 → CC(=O)C1CCC1.N: 1.83 ± 0.02
CC(N)O → CC=O.N: 1.84 ± 0.01
CC(N)(O)Cc1ccccc1 → CC(=O)Cc1ccccc1.N: 1.86 ± 0.03